Computed reactant, transition state and product (gas phase, no zero-point energy; ±0.5 kcal/mol)

C[C@@H]1C[C@](F)(Cl)S1 → CC1C=C(F)S1.Cl (loss of hydrogen chloride)

13
reactant, positions in Å
C 1.230 1.159 0.324
C 0.794 -0.147 -0.302
C -0.673 -0.190 -0.771
C -1.187 -1.057 0.375
F -1.935 -2.116 -0.022
Cl -2.157 -0.177 1.577
S 0.485 -1.491 0.924
H 1.280 1.938 -0.439
H 2.214 1.064 0.779
H 0.525 1.470 1.094
H 1.497 -0.476 -1.062
H -1.161 0.779 -0.856
H -0.788 -0.747 -1.698

13
transition state, 44.8 kcal/mol above the reactant
C 1.213 1.112 0.300
C 0.787 -0.201 -0.301
C -0.667 -0.317 -0.813
C -0.933 -1.467 0.026
F -1.953 -2.233 0.063
Cl -2.056 0.877 1.564
S 0.441 -1.557 0.951
H 1.280 1.847 -0.503
H 2.192 1.029 0.767
H 0.472 1.450 1.023
H 1.510 -0.620 -0.999
H -1.290 0.474 -0.281
H -0.870 -0.382 -1.877

13
product, 19.0 kcal/mol relative to the reactant
C 1.284 0.967 0.244
C 0.932 -0.372 -0.361
C -0.472 -0.555 -0.891
C -0.818 -1.550 -0.070
F -1.913 -2.269 0.050
Cl -2.502 1.671 1.116
S 0.635 -1.727 0.892
H 1.296 1.728 -0.537
H 2.270 0.940 0.707
H 0.554 1.256 0.997
H 1.691 -0.727 -1.056
H -1.855 0.721 0.544
H -0.976 -0.072 -1.713

Changing bonds at start, saddle and product (Å; atoms numbered as listed): C3–H12 1.09, 1.14, 2.37; C4–Cl6 1.78, 3.02, 3.82; Cl6–H12 2.80, 2.04, 1.28